Isomers, calculated energies in kcal/mol (electronic energies, gas phase; best shapes found; ±0.6 kcal/mol)

CCC1CSNC1(C)C < CCC(C=S)C(C)(C)N < CCC(CSN)=C(C)C < C=C(C)C(CC)CSN < C=C(CC)C(C)(C)NS
0.0, 8.6, 13.5, 15.7, 20.7